Substituent effects on [R]CS with hydroxyborane (addition), calculated (gas phase, no zero-point energy; relative to separate molecules; lowest routes found)

R = isopropyl: BO.CC(C)CS → CC(C)CS[BH2-][OH2+]

R,barrier / eV,reaction energy / eV
H,0.80 ± 0.01,+0.20 ± 0.01
ethyl,0.80 ± 0.02,+0.21 ± 0.02
2-hydroxyethyl,0.83 ± 0.02,+0.21 ± 0.02
mercapto,0.84 ± 0.02,-0.08 ± 0.02
isopropyl,0.85 ± 0.02,+0.21 ± 0.02
amino,0.86 ± 0.02,+0.18 ± 0.02
trifluoromethyl,0.86 ± 0.02,-0.03 ± 0.02
aminomethyl,0.88 ± 0.02,-0.28 ± 0.02
hydroxymethyl,0.89 ± 0.02,-0.18 ± 0.02
chloro,0.89 ± 0.02,-0.12 ± 0.02
cyano,0.89 ± 0.02,-0.15 ± 0.02